Hydrogen shift, calculated (electronic energies, gas phase; closed-shell steps only; ±0.02 eV)

barrier, reaction energy in eV
C[SiH2]C1([SiH3])[BH2-][O+]=C(C)C1 → C[SiH2][C@@]1([SiH3])BO[C@H](C)C1: 1.24, -1.43
C=NC1=CCNN1 → C=N[C-]1CCN=[NH+]1: 2.25, +0.20
CN1C[SiH2]P(C)C1 → C[NH+]1C[SiH-]P(C)C1: 2.39, +1.44
CC1C=NN=C(F)N1 → C[C-]1C=NNC(F)=[NH+]1: 2.46, +1.59
CC(=O)C1=NNCN1 → CC(=O)C1=N[NH2+]C[N-]1: 2.62, +1.19
CC1=C(CCl)NCC1 → CC1C[CH-][NH+]=C1CCl: 2.67, +1.27
CC1OC=CN1CF → CC1=[N+](CF)[CH-]CO1: 2.86, +1.62
CC(=O)C1=NNCN1 → CC(=O)C1[N-]NC=[NH+]1: 2.89, +1.22
CC1=C(CCl)NCC1 → CC1=C(CCl)[NH2+]C[CH-]1: 2.95, +2.12
CC(=O)C1=NNCN1 → C/C([O-])=C1\NNC=[NH+]1: 3.18, +1.67
C=C1CN(C)CCC1=O → C=C1C=[N+](C)CCC1[O-]: 3.22, +1.99
COC1(C)CNC(C)(C)CO1 → COC1(C)C[NH2+]C(C)(C)[CH-]O1: 3.51, +3.00